Calculated barriers (gas phase, electronic energies; relative to separate molecules; closed-shell steps only)

Start: CB1C(=O)CCCC1=O
  C=[B-]1C(=O)CCCC1=[OH+]   barrier 38.8 ± 0.6 kcal/mol  ([1,4] hydrogen shift)
  CB1C(=O)CCC=C1O   barrier 62.8 ± 0.6 kcal/mol  ([1,3] hydrogen shift)

---

Start: CCN(/C(C)=C/C#N)C(O)Cl
  CCN(C=O)/C(C)=C/C#N.Cl   barrier 9.5 ± 0.8 kcal/mol  (loss of hydrogen chloride)
  CC/[N+](C=O)=C(\C)CC#N.[Cl-]   barrier 25.7 ± 0.8 kcal/mol  (loss of chloride)
  CCN/C(C)=C/C#N.O=CCl   barrier 46.1 ± 0.8 kcal/mol
  C=C(C=C=N)N(CC)C(O)Cl   barrier 72.8 ± 0.8 kcal/mol  ([1,5] hydrogen shift)
  C/C(=C\C#N)NC(O)Cl.C=C   barrier 85.3 ± 0.8 kcal/mol  (loss of ethylene)

---

Start: NS(=O)(=O)CCO
  N=S(=O)(O)CCO   barrier 48.1 ± 0.5 kcal/mol  ([1,3] hydrogen shift)
  NS1(=O)(O)CCO1   barrier 55.3 ± 0.5 kcal/mol
  C=CS(N)(=O)=O.O   barrier 63.1 ± 0.5 kcal/mol  (loss of water)
  N.O=S(=O)=CCO   barrier 66.0 ± 0.5 kcal/mol  (loss of ammonia)
  NS(=O)(O)=CCO   barrier 69.0 ± 0.5 kcal/mol  ([1,3] hydrogen shift)

---

Start: NCS(N)(=O)=O
  C=N.NS(=O)O   barrier 40.9 ± 0.5 kcal/mol
  C=N.N.O=S=O   barrier 43.2 ± 0.4 kcal/mol
  N=S(=O)(O)CN   barrier 47.5 ± 0.4 kcal/mol  ([1,3] hydrogen shift)
  NC=S(N)(=O)O   barrier 70.2 ± 0.4 kcal/mol  ([1,3] hydrogen shift)

---

Start: NS(=O)(=O)CC1CCC1
  N=S(=O)(O)CC1CCC1   barrier 46.8 ± 0.6 kcal/mol  ([1,3] hydrogen shift)
  N.O=S(=O)=CC1CCC1   barrier 67.3 ± 0.6 kcal/mol  (loss of ammonia)
  C=C.C=CCS(N)(=O)=O   barrier 68.0 ± 2.1 kcal/mol  (retro-[2+2] cycloaddition)
  NS(=O)(O)=CC1CCC1   barrier 70.7 ± 0.6 kcal/mol  ([1,3] hydrogen shift)
  CC1CCC1.N=S(=O)=O   barrier 89.8 ± 0.6 kcal/mol

---

Start: B[C@@H]1COC[C@@H](NS)O1
  BC(O)COC/C=N/S   barrier 60.8 ± 0.6 kcal/mol
  BC(O)COC/C=N\S   barrier 62.9 ± 0.6 kcal/mol
  BC(CO)OC(=C)NS   barrier 98.8 ± 0.7 kcal/mol
  COCC1[BH2-][N+](S)=CO1   barrier 105.8 ± 0.6 kcal/mol
  BC(COC)O/C=N/S   barrier 108.1 ± 0.6 kcal/mol

---

Start: P/C=C1\C(Br)=CC1Cl
  PC=C=C(Br)/C=C/Cl   barrier 35.3 ± 0.6 kcal/mol  (ring opening)
  PC(Cl)C1=C(Br)C=C1   barrier 57.4 ± 2.1 kcal/mol  ([1,5] shift of a group)
  P=CC1=C(Br)CC1Cl   barrier 61.1 ± 0.6 kcal/mol  ([1,5] hydrogen shift)
  PCC1=C(Br)C=C1Cl   barrier 84.7 ± 0.6 kcal/mol  ([1,5] hydrogen shift)

---

Start: CC1=NC[C@@]12ON[C@@H](C)S2
  C=N/C(C)=C1/ONC(C)S1   barrier 36.3 ± 0.7 kcal/mol  (ring opening)
  C/C=N/CC(=S)O/N=C/C   barrier 68.0 ± 0.7 kcal/mol

---

Start: NS(=O)(=O)CC(=O)O
  C=S(N)(=O)O.O=C=O   barrier 42.0 ± 0.6 kcal/mol  (loss of carbon dioxide)
  N=S(=O)(O)CC(=O)O   barrier 48.8 ± 0.6 kcal/mol  ([1,3] hydrogen shift)
  NS(=O)(O)=CC(=O)O   barrier 54.9 ± 0.6 kcal/mol  ([1,3] hydrogen shift)
  NS(=O)(=O)C=C(O)O   barrier 71.1 ± 0.6 kcal/mol  ([1,3] hydrogen shift)

---

Start: CC1=NC(S)=CC1O
  CC1N=C(S)C=C1O   barrier 26.7 ± 0.6 kcal/mol  ([1,5] hydrogen shift)
  CC1=C(O)CC(S)=N1   barrier 32.5 ± 0.6 kcal/mol  ([1,5] hydrogen shift)
  CC1(O)C=CC(S)=N1   barrier 36.9 ± 0.6 kcal/mol  ([1,5] shift of a group)
  CC1=NC(=S)CC1O   barrier 56.1 ± 0.6 kcal/mol  ([1,3] hydrogen shift)
  C[C@@]12N=C(S)C[C@@H]1O2   barrier 59.6 ± 0.6 kcal/mol
  C=C1N=C(S)CC1O   barrier 72.3 ± 0.6 kcal/mol  ([1,5] hydrogen shift)

---

Start: CCC1=C(C)CCOC1S
  CC/C(C=S)=C(\C)CCO   barrier 39.9 ± 0.7 kcal/mol
  CCC1=COCC=C1C.S   barrier 49.0 ± 0.7 kcal/mol  (loss of hydrogen sulfide)
  CC[C@@]12S[C@@H]1OCC[C@H]2C   barrier 52.9 ± 0.7 kcal/mol
  C=C(C)/C(=C\S)CC.C=O   barrier 59.5 ± 0.7 kcal/mol  (retro-[4+2] cycloaddition)
  CC/C(=C/S)C(C)CC=O   barrier 80.3 ± 0.7 kcal/mol
  C=C/C(C)=C(/CC)C(O)S   barrier 81.5 ± 0.7 kcal/mol

---

Start: C#CC(=C)C=C.C[C@@]1(N2OS2)C[C@@H]1O
  C=CC(=C)C(=C)O[C@H]1C[C@@]1(C)N1OS1   barrier 55.4 ± 1.0 kcal/mol  (addition)